Addition: 6 computed examples (electronic energies, gas phase; relative to separate molecules; closed-shell steps only)

reaction energy, barrier in kcal/mol
C/C=N/NC=N.CNC(F)N=S | CCN(NC=N)S/N=C(/F)NC | -33.8 ± 2.2 | 17.2 ± 2.2
C/C(F)=C(/N)Cl.CC1=C(C=N)C1 | C[C@H]1C[C@]1(C=N)[C@@](C)(F)C(=N)Cl | -52.9 ± 0.8 | 24.4 ± 0.8
C=C(O)C(C)=N.OC(S)NS | CC(=N)[C@](C)(O)O[C@H](S)NS | -13.7 ± 0.8 | 47.8 ± 0.8
C=C=CC(C)S.CN(N)C=C=O | C[C@H](S)C#CC[C@@H](C=O)N(C)N | -28.3 ± 0.8 | 48.0 ± 0.8
CCCCC=O.Cc1nnc[nH]1 | CCC[C@H](C=O)[C@@H]1N=N[C@@H](C)N1 | 10.2 ± 0.8 | 69.5 ± 0.8
C=NCC(=C)O.COC(O)CBr | C=NC[C@H](O)C[C@H](Br)[C@H](O)OC | -21.3 ± 0.8 | 89.6 ± 0.9